Calculated start, saddle point and product (electronic energies, gas phase; machine-learned potential, ±0.6 kcal/mol)

CCC#C[C@H]1C(=O)[C@H]1C → C=CC(=O)C=C=CCC

19
reactant, positions in Å
C 1.5 -2.6 0.4
C 2.0 -1.3 1.2
C 1.2 -0.1 0.8
C 0.6 0.8 0.5
C -0.2 2.0 0.0
C -0.6 2.1 -1.4
O -0.2 2.3 -2.5
C -1.7 1.7 -0.5
C -2.3 0.3 -0.6
H 1.7 -2.4 -0.7
H 0.5 -2.8 0.6
H 2.1 -3.4 0.7
H 1.8 -1.5 2.3
H 3.0 -1.1 1.0
H -0.1 2.9 0.6
H -2.4 2.5 -0.2
H -2.7 0.1 0.4
H -3.1 0.3 -1.3
H -1.5 -0.4 -0.9

19
transition state, 47.1 kcal/mol above the reactant
C 0.7 -2.4 -0.4
C 1.4 -1.6 0.7
C 0.8 -0.2 0.8
C 1.0 1.0 0.6
C 0.5 2.2 0.3
C -0.4 2.3 -0.9
O -0.2 3.0 -1.9
C -1.5 1.2 -0.8
C -1.8 0.6 0.4
H 0.9 -2.0 -1.4
H -0.3 -2.5 -0.3
H 1.1 -3.4 -0.4
H 1.2 -2.1 1.7
H 2.5 -1.6 0.6
H 0.6 3.1 0.9
H -1.8 0.8 -1.8
H -1.7 1.2 1.3
H -2.7 -0.0 0.4
H -0.8 -0.1 0.7

19
product, -22.3 kcal/mol relative to the reactant
C 0.6 -2.7 0.3
C 1.4 -1.5 0.8
C 0.6 -0.4 1.3
C 0.6 0.8 0.7
C 0.6 2.0 0.2
C -0.2 2.4 -1.0
O 0.1 3.3 -1.7
C -1.4 1.6 -1.4
C -2.2 0.9 -0.6
H -0.0 -2.4 -0.5
H -0.1 -3.1 1.1
H 1.2 -3.5 -0.0
H 2.1 -1.9 1.6
H 2.1 -1.2 0.0
H 1.3 2.7 0.5
H -1.6 1.7 -2.5
H -2.0 0.8 0.4
H -3.1 0.4 -1.0
H -0.1 -0.6 2.1

Bond lengths, start to saddle to product (Å; atoms in order): C5–C8 1.59, 2.49, 2.59; C9–H19 1.09, 1.25, 3.79; C3–H19 3.20, 1.64, 1.09


C[C@H]1CNO[C@@H]1P → CC(C=P)CNO

17
reactant, positions in Å
C 1.1 1.6 0.5
C 0.6 0.3 -0.1
C 0.8 -0.9 0.9
N -0.3 -1.8 0.5
O -1.4 -0.8 0.4
C -0.9 0.3 -0.3
P -1.3 0.2 -2.2
H 2.1 1.6 0.7
H 0.6 1.9 1.4
H 0.9 2.4 -0.2
H 1.1 0.1 -1.0
H 0.6 -0.5 1.9
H 1.7 -1.4 0.8
H -0.6 -2.4 1.2
H -1.4 1.1 0.1
H -0.9 -1.2 -2.3
H -2.7 -0.2 -2.0

17
transition state, 46.3 kcal/mol above the reactant
C 1.2 1.6 0.3
C 0.6 0.2 -0.1
C 0.7 -0.8 1.0
N -0.1 -1.9 0.5
O -1.3 -1.2 -0.2
C -0.9 0.3 -0.4
P -1.3 0.4 -2.2
H 2.2 1.5 0.5
H 0.7 2.0 1.2
H 1.0 2.3 -0.5
H 1.1 -0.1 -1.0
H 0.4 -0.4 1.9
H 1.7 -1.2 1.1
H -0.6 -2.4 1.2
H -1.4 0.9 0.3
H -1.3 -1.3 -1.3
H -2.7 0.6 -1.9

17
product, 6.6 kcal/mol relative to the reactant
C 1.2 1.6 0.4
C 0.6 0.4 -0.2
C 0.5 -0.8 0.8
N -0.0 -2.0 0.3
O -1.5 -2.0 0.4
C -0.8 0.7 -0.7
P -1.3 0.7 -2.3
H 2.2 1.3 0.8
H 0.6 2.0 1.2
H 1.3 2.4 -0.4
H 1.1 0.0 -1.1
H -0.0 -0.5 1.7
H 1.5 -1.0 1.1
H 0.2 -2.8 0.9
H -1.5 1.0 0.1
H -1.8 -1.9 -0.5
H -2.6 1.2 -2.1

Changing bonds at start, saddle and product (Å; atoms numbered as listed): O5–C6 1.43, 1.58, 2.96; P7–H16 1.41, 1.92, 3.18; O5–H16 2.80, 1.14, 0.96


CC(CC=O)(OCN)SN → C=N.CC(O)(CC=O)SN

22
reactant, positions in Å
C 0.6 -1.8 -0.2
C 0.1 -0.5 0.3
C 0.8 -0.0 1.6
C 2.3 0.2 1.4
O 3.1 -0.5 1.9
O 0.4 0.4 -0.8
C -0.0 1.8 -0.7
N -1.3 2.1 -1.4
S -1.7 -0.5 0.7
N -2.4 -1.1 -0.7
H 1.6 -1.8 -0.4
H 0.4 -2.6 0.6
H 0.0 -2.1 -1.1
H 0.4 0.9 2.0
H 0.7 -0.8 2.3
H 2.5 1.0 0.7
H 0.8 2.3 -1.2
H -0.1 2.1 0.3
H -2.1 1.7 -0.9
H -1.2 1.8 -2.4
H -2.2 -0.5 -1.5
H -2.3 -2.0 -0.8

22
transition state, 51.2 kcal/mol above the reactant
C 0.4 -1.8 0.2
C -0.3 -0.5 0.6
C 0.1 -0.0 2.0
C 1.6 0.3 2.0
O 2.4 -0.2 2.8
O -0.2 0.4 -0.4
C 1.0 1.8 -1.8
N -0.2 2.3 -1.9
S -2.1 -0.9 0.8
N -2.6 -1.2 -0.8
H 1.5 -1.6 -0.0
H 0.4 -2.6 0.9
H 0.0 -2.2 -0.8
H -0.4 0.9 2.2
H -0.1 -0.8 2.7
H 1.9 1.0 1.2
H 1.5 1.6 -2.7
H 1.5 1.8 -0.9
H -0.8 2.1 -1.0
H -0.7 2.3 -2.8
H -2.2 -0.5 -1.4
H -2.3 -2.1 -1.1

22
product, 9.5 kcal/mol relative to the reactant
C 0.3 -1.3 0.4
C -0.5 -0.1 0.9
C -0.1 0.3 2.3
C 1.3 0.7 2.5
O 2.1 0.1 3.1
O -0.2 1.1 0.1
C 1.4 0.6 -2.9
N 0.1 0.6 -2.7
S -2.3 -0.5 0.9
N -2.7 -0.6 -0.7
H 1.4 -1.0 0.3
H 0.2 -2.1 1.0
H 0.0 -1.5 -0.6
H -0.7 1.2 2.6
H -0.3 -0.5 3.0
H 1.6 1.6 1.9
H 1.9 0.6 -3.8
H 2.0 0.6 -2.0
H -0.3 0.8 -0.8
H -0.3 0.6 -3.6
H -2.5 0.2 -1.2
H -2.2 -1.4 -1.2

Changing bonds at start, saddle and product (Å; atoms numbered as listed): O6–C7 1.44, 2.31, 3.41; N8–H19 1.01, 1.03, 1.92; O6–H19 2.76, 1.89, 0.97